Isomers by computed energy, kcal/mol (gas phase, electronic energies; best shapes found; ±0.5 kcal/mol)

CC[Si](C)=S < C=C[SiH](C)S < C[Si]1(S)CC1
0.0, 9.7, 18.8

C[C@H]1[C@H](C)NN(C)[C@@H]1CCl < C[C@H]1[C@H](C)[C@H](N(C)N)[C@H]1Cl < C=C[C@H](C)[C@@H](CCl)N(C)N
0.0, 16.0, 19.9